Loss of methanethiol, calculated barrier and reaction energy (electronic energies, gas phase; products apart; closed-shell steps only)

barrier, reaction energy in eV
CSC(C)(C)S | CC(C)=S.CS | 1.75 ± 0.02 | 0.82 ± 0.02
CCC(C)C(=S)C(=N)SC | CCC(C)C(=S)C#N.CS | 2.50 ± 0.09 | 0.60 ± 0.03
CSC1OCCCS1 | C1=[S+][CH-]CCO1.CS | 2.65 ± 0.02 | 2.45 ± 0.02
CS[C@](N)(O)[C@@H](C)N | CC(N)C(N)=O.CS | 1.58 ± 0.02 | -0.11 ± 0.02
CN1OCNCC1(O)CS | CN1OCNCC1=O.CS | 4.22 ± 0.03 | 0.25 ± 0.03
CCO[C@](N)(CS)[C@H](C)CF | CCOC(=N)C(C)CF.CS | 3.88 ± 0.04 | 0.36 ± 0.03
CNBC(C)(N)SC | C=C(N)BNC.CS | 1.82 ± 0.02 | 0.84 ± 0.02
CC/C(C)=C/CSC | C=CC(=C)CC.CS | 2.40 ± 0.02 | 0.95 ± 0.02
CS[C@](Cl)(CC#N)[C@H](N)Cl | CS.N#C/C=C(/Cl)C(N)Cl | 3.22 ± 0.03 | 1.08 ± 0.03